Ring closure (ring of 5), calculated barrier (gas phase, no zero-point energy; closed-shell steps only)

barrier in eV
- Cc1ccoc1C(F)=C=O → CC1=CC2OC1=C(F)C2=O: 2.80 ± 0.03
- C=CC1=CN=C(C)C1(N)C#N → C[C@@]12CC=C(C=N1)[C@]2(N)C#N: 3.82 ± 0.03
- CCC(C)(C)/C=C/O/C=C\Cl → CCC(C)(C)[C@@H]1C=[O+][CH-][C@H]1Cl: 2.53 ± 0.03
- C#COC(=C)C=C → C=CC1=[O+][C-]=CC1: 1.99 ± 0.01